Computed reactions and their energies (gas phase, no zero-point energy; reactants and products apart; closed-shell steps only; from a machine-learned potential)

reaction, reaction energy (kcal/mol)
CBC(=N)OCC>>C=C.CBC(N)=O  8.4 ± 0.5
CBC(=N)OCC>>CBC#N.CCO  3.6 ± 0.5
CBC(=N)OCC>>CCOC1(C)BN1  10.0 ± 0.5
O=C1[C@@H](O)[C@@H]2CO[C@@]1(Br)C2>>O[C@]12O[C@H]1[C@@H]1CO[C@@]2(Br)C1  18.7 ± 0.7
O=C1[C@@H](O)[C@@H]2CO[C@@]1(Br)C2>>OC1=C(O)[C@]2(Br)C[C@H]1CO2  9.9 ± 0.7
O=C1[C@@H](O)[C@@H]2CO[C@@]1(Br)C2>>O=CC(=O)C1(Br)CCCO1  1.9 ± 0.7
OC1=CNC1Br.S=CC1=CC1>>O=C1[C@@H](Br)N[C@@H]1[C@@H](S)C1=CC1  -39.8 ± 0.8
OC1=CNC1Br.S=CC1=CC1>>O[C@@]1(C2(C=S)CC2)C=N[C@H]1Br  -59.2 ± 0.8
OC1=CNC1Br.S=CC1=CC1>>OC1=C(Br)N[C@@H]1[C@@H](S)C1=CC1  -23.5 ± 0.8
OC1=CNC1Br.S=CC1=CC1>>OC1=C(Br)NC1C1(C=S)CC1  -53.3 ± 0.8
C=C1OC(=O)N=C1O>>C=C1OC(=O)NC1=O  -13.3 ± 0.6
C=C1OC(=O)N=C1O>>CC(=O)C(=O)N=C=O  -3.4 ± 0.6
C=C1OC(=O)N=C1O>>C#C/C(O)=N\C(=O)O  30.2 ± 0.6
C=C(NC)NNC>>C=N.CNC(C)=N  -16.6 ± 0.5
C=C(NC)NNC>>C=C([N-]NC)[NH2+]C  36.5 ± 0.5
C=C(NC)NNC>>C=C([N-]C)[NH2+]NC  34.1 ± 0.5
C=C(NC)NNC>>C/N=C(/C)NNC  -8.1 ± 0.5
C/C=C1/CCC1NN>>CCC1=CCC1.N=N  20.1 ± 0.6
C/C=C1/CCC1NN>>C/C=C(\C=N)CCN  -31.7 ± 0.6
C/C=C1/CCC1NN>>C/C=C(\N)CCC=N  -35.9 ± 0.6
FC(=S)SCS[SiH3]>>C=S.F[SiH3].S=C=S  -7.0 ± 0.5
FC(=S)SCS[SiH3]>>C=S.FC(=S)S[SiH3]  26.9 ± 0.5
FC(=S)SCS[SiH3]>>C1S[SiH2]S1.FC=S  -2.8 ± 0.5
FC(=S)SCS[SiH3]>>F[SiH2]SCSC=S  -46.1 ± 0.5
FC(=S)SCS[SiH3]>>FC(=S)[SiH2]SCS  -2.8 ± 0.5
NP[C@@H]1C[C@@]1(O)Cl>>Cl.NPC1CC1=O  20.2 ± 0.5
NP[C@@H]1C[C@@]1(O)Cl>>C=C(O)C(Cl)PN  -11.1 ± 0.5
NP[C@@H]1C[C@@]1(O)Cl>>Cl.NPC1=C(O)C1  39.0 ± 0.5
NP[C@@H]1C[C@@]1(O)Cl>>N.OC1(Cl)CC1=P  37.8 ± 0.5
NP[C@@H]1C[C@@]1(O)Cl>>CC(PN)C(=O)Cl  -30.0 ± 0.5
CON(C)[Si@@H](N)[C@H](C)CO>>CN[Si@@](N)(OC)[C@H](C)CO  -78.0 ± 0.7
CON(C)[Si@@H](N)[C@H](C)CO>>C=N[Si@@H](N)[C@H](C)CO.CO  -17.6 ± 0.7
CON(C)[Si@@H](N)[C@H](C)CO>>CCCO.CON(C)[SiH]=N  47.9 ± 0.7
CON(C)[Si@@H](N)[C@H](C)CO>>C=O.CC[SiH](N)N(C)OC  19.1 ± 0.7
COC/C=N\S.CSc1cocn1>>COC[C@@H]1[C@H]2N=C(SC)[C@H](O2)N1S  -10.5 ± 0.9
COC/C=N\S.CSc1cocn1>>COC/C=N\SC1OCN=C1SC  -11.8 ± 0.9
COC/C=N\S.CSc1cocn1>>COC/C(=N\S)C1N=C(SC)CO1  -10.9 ± 0.9
CC#COC(C)C>>C=CC.CC=C=O  -8.6 ± 0.3
CC#COC(C)C>>C=CC.CC#CO  20.5 ± 0.3
CC#COC(C)C>>CC(=C=O)C(C)C  -33.6 ± 0.3
CC#COC(C)C>>C/C=[C-]/[O+]=C(C)C  36.6 ± 0.3
CC#COC(C)C>>C=C[C]OC(C)C  22.4 ± 0.3
CC/C(=C\CC(O)O)[SiH](C)C>>CC/C(=C\CC=O)[SiH](C)C.O  12.3 ± 0.8
CC/C(=C\CC(O)O)[SiH](C)C>>C/C=C(\CC)[SiH](C)C.O=CO  2.2 ± 0.8